[1,2] hydrogen shift, calculated barrier and reaction energy (gas phase, electronic energies; closed-shell steps only; machine-learned potential)

barrier, reaction energy in kcal/mol
- S=C1CC=NP1 → [S-]C1=CC[N+]#[PH]1: 57 ± 2, +47 ± 2
- CC1CCC(CN)=N1 → CC1=[NH+][C-](CN)CC1: 77 ± 1, +37 ± 1
- C[C@]12CS[C@H](CO[C@@H]1Cl)O2 → C[C@]12CS[C@H]([CH-][OH+][C@@H]1Cl)O2: 92 ± 1, +78 ± 1
- O=C1C=C1C1=C(O)CN1 → [O-]C1=CC/1=C1/[NH+]=CC1O: 55 ± 1, +29 ± 1
- C=C1C[C@H](CC)[C@@H](C)N1O → C=C1CC(CC)C(C)[NH+]1[O-]: 50 ± 1, +22 ± 1
- CNOC1(OC)C=C(C)CO1 → CNOC1(OC)C=C(C)[CH-][OH+]1: 84 ± 1, +69 ± 1